Calculated reactions, lowest barriers found (electronic energies, gas phase; reactants and products apart; closed-shell steps only)

Reactions of C=C[C@@H]1C[C@H]1O.FCC1=NC1Br
* O[C@H](Br)C/C=C\C[C@@]1(CF)C=N1, ΔE -36.9 ± 0.8 kcal/mol, barrier 22.1 ± 0.8 kcal/mol
* O[C@@H]1C[C@H]1CC[C@@]1(CF)N=C1Br, ΔE -26.5 ± 0.8 kcal/mol, barrier 22.2 ± 0.8 kcal/mol
* C[C@H]([C@@H]1C[C@H]1O)N1/C(=C/F)[C@H]1Br, ΔE -16.6 ± 0.9 kcal/mol, barrier 36.0 ± 0.8 kcal/mol

---

Reactions of C=C1CSC1N
* C=C(C=N)CS, ΔE -3.5 ± 0.4 kcal/mol, barrier 29.0 ± 0.4 kcal/mol
* C=C=CN.C=S, ΔE 44.7 ± 0.5 kcal/mol, barrier 53.7 ± 0.4 kcal/mol
* NCC1=CSC1, ΔE 5.5 ± 0.4 kcal/mol, barrier 73.6 ± 2.1 kcal/mol

---

Reactions of CO/C(P)=C/SC(=N)N
* COC(P)C=S.N#CN, ΔE 23.9 ± 0.6 kcal/mol, barrier 46.0 ± 0.6 kcal/mol
* COC(P)C=S.N=C=N, ΔE 27.4 ± 0.6 kcal/mol, barrier 56.2 ± 0.6 kcal/mol
* CO/C(P)=C/S.N=C=N, ΔE 23.7 ± 0.6 kcal/mol, barrier 56.5 ± 0.6 kcal/mol
* CO.N=C(N)SC=C=P, ΔE 26.6 ± 0.6 kcal/mol, barrier 59.6 ± 0.6 kcal/mol
* COC(P)(C=S)C(=N)N, ΔE 6.4 ± 0.6 kcal/mol, barrier 68.5 ± 0.6 kcal/mol

---

Reactions of CCC(F)(Br)C(N)N
* Br.C/C=C(\F)C(N)N, ΔE 23.8 ± 0.6 kcal/mol, barrier 45.0 ± 0.6 kcal/mol
* CC[C@@](N)(F)[C@@H](N)Br, ΔE -8.6 ± 0.6 kcal/mol, barrier 46.3 ± 0.6 kcal/mol
* Br.CCC(F)=C(N)N, ΔE 19.3 ± 0.6 kcal/mol, barrier 53.7 ± 0.6 kcal/mol
* CCC(F)(Br)C=N.N, ΔE 17.9 ± 0.6 kcal/mol, barrier 57.5 ± 0.6 kcal/mol
* C[C@@H](Br)[C@H](F)C(N)N, ΔE 2.2 ± 0.6 kcal/mol, barrier 60.1 ± 0.6 kcal/mol
* C/C=C(\Br)C(N)N.F, ΔE 16.8 ± 0.6 kcal/mol, barrier 66.8 ± 0.6 kcal/mol

---

Reactions of COC(C#CO)=C(C)C
* C=C(C)C(=C=CO)OC, ΔE -10.6 ± 0.4 kcal/mol, barrier 38.1 ± 0.4 kcal/mol
* CC(C)=C=C=C=O.CO, ΔE 6.3 ± 0.4 kcal/mol, barrier 48.4 ± 0.4 kcal/mol
* C=O.CC(C)=C=C=CO, ΔE 10.7 ± 0.4 kcal/mol, barrier 52.0 ± 0.4 kcal/mol
* COC(C=C=O)=C(C)C, ΔE -29.8 ± 0.4 kcal/mol, barrier 57.6 ± 0.4 kcal/mol
* COC(O)=C=C=C(C)C, ΔE -6.2 ± 0.4 kcal/mol, barrier 59.5 ± 0.4 kcal/mol

---

Reactions of NCC1C/C1=C\SN
* C=N.NSCC1=CC1, ΔE 38.4 ± 0.6 kcal/mol, barrier 65.5 ± 0.6 kcal/mol
* NCCCC#CSN, ΔE -3.7 ± 0.6 kcal/mol, barrier 81.1 ± 2.1 kcal/mol

---

Reactions of C/N=C/NN.CCC(=S)SN
* C=N[C@@H](NN)S[C@@H](CC)SN, ΔE 2.8 ± 0.8 kcal/mol, barrier 33.5 ± 0.9 kcal/mol
* CCC(S)(SN)N(C)/C=N\N, ΔE -3.4 ± 0.8 kcal/mol, barrier 33.9 ± 0.8 kcal/mol
* CCC(SN)SN(C)/C=N\N, ΔE 3.1 ± 0.8 kcal/mol, barrier 36.0 ± 0.8 kcal/mol
* C=N[C@@H](NN)[C@@](S)(CC)SN, ΔE 2.0 ± 0.8 kcal/mol, barrier 37.5 ± 0.8 kcal/mol

---

Reactions of CC/N=C\S.N#CCC(CF)C1=NS1
* CCN(C=S)[C@@]1([C@@H](CF)CC#N)NS1, ΔE -31.6 ± 1.0 kcal/mol, barrier 35.1 ± 1.0 kcal/mol
* C/C=N/[C@@H](S)[C@]1([C@@H](CF)CC#N)NS1, ΔE -26.2 ± 1.0 kcal/mol, barrier 39.0 ± 1.0 kcal/mol